CC(=O)OC(=O)COC(F)(F)F with 9 partners: lowest computed barriers found (gas phase, electronic energies; reactants and products apart; closed-shell steps only; ±4 kJ/mol)

| partner | products | barrier (kJ/mol) | reaction energy (kJ/mol) |
|---|---|---|---|
| methanethiol | CC(=O)O.CSC(=O)COC(F)(F)F | 80 | -46 |
| cyclopentadiene | CC(=O)O[C@]1(COC(F)(F)F)O[C@H]2C=C[C@@H]1C2 | 102 | -20 |
| hydrogen bromide | CC(O)(Br)OC(=O)COC(F)(F)F | 113 | -24 |
| phosphaethene | CC(=O)CPOC(=O)COC(F)(F)F | 116 | -151 |
| hydrogen fluoride | CC(=O)F.O=C(O)COC(F)(F)F | 132 | -22 |
| formonitrile oxide | O=C(O)COC(F)(F)F.[C-]#[N+]OC(C)=O | 143 | 30 |
| phenol | CC(=O)O.O=C(COC(F)(F)F)Oc1ccccc1 | 159 | -35 |
| silane | CC=O.O=C(COC(F)(F)F)O[SiH3] | 176 | -100 |
| trimethylamine | CN(C)C(=O)COC(F)(F)F.COC(C)=O | 261 | -47 |